Computed reactions, easiest found (gas phase, electronic energies; relative to separate molecules; products apart, ions in contact; closed-shell steps only; from a machine-learned potential)

COC([O-])(F)C#N
* COC(=O)F.[C-]#N, barrier 45 ± 2 kJ/mol   energy change +29 ± 2 kJ/mol
* CF.N#CC(=O)[O-], barrier 243 ± 2 kJ/mol   energy change -71 ± 2 kJ/mol
* CC(=O)F.N#C[O-], barrier 320 ± 2 kJ/mol   energy change -110 ± 2 kJ/mol

C=C(CC)[C@@](S)(CC)[C@H](N)S
* C=C(CC)[C@@](S)(CC)[C@H]([NH3+])[S-], barrier 149 ± 3 kJ/mol   energy change +73 ± 3 kJ/mol
* CC/C(C)=C(/S)CC.N=CS, barrier 191 ± 3 kJ/mol   energy change +52 ± 3 kJ/mol
* CCC(=S)[C@](C)(CC)[C@H](N)S, barrier 218 ± 9 kJ/mol   energy change -20 ± 3 kJ/mol
* C=C(CC)C(S)CC.NC=S, barrier 276 ± 3 kJ/mol   energy change +16 ± 3 kJ/mol
* C=C(CC)C(=S)C(N)S.CC, barrier 290 ± 3 kJ/mol   energy change +57 ± 3 kJ/mol

CCC(C)(O)CCOC
* C=C(CC)CCOC.O, barrier 293 ± 2 kJ/mol   energy change +76 ± 2 kJ/mol
* CC/C(C)=C\COC.O, barrier 295 ± 2 kJ/mol   energy change +75 ± 2 kJ/mol
* C=CC(C)(O)CC.CO, barrier 301 ± 2 kJ/mol   energy change +79 ± 2 kJ/mol
* CC/C(C)=C/COC.O, barrier 309 ± 2 kJ/mol   energy change +75 ± 2 kJ/mol
* C/C=C(/C)CCOC.O, barrier 312 ± 2 kJ/mol   energy change +68 ± 2 kJ/mol
* CCC(C)=O.CCOC, barrier 379 ± 2 kJ/mol   energy change +45 ± 2 kJ/mol
* CC.COCCC(C)=O, barrier 379 ± 2 kJ/mol   energy change +47 ± 2 kJ/mol
* C.CCC(=O)CCOC, barrier 385 ± 2 kJ/mol   energy change +36 ± 2 kJ/mol

C=C(O)N=O.C=CSC(O)S
* OC1=NO[C@@H](S[C@@H](O)S)CC1, barrier 50 ± 3 kJ/mol   energy change -205 ± 3 kJ/mol
* C=CSC(O)SC/C(O)=N\O, barrier 95 ± 3 kJ/mol   energy change -159 ± 3 kJ/mol
* C/C(O)=N\O/C=C\SC(O)S, barrier 150 ± 3 kJ/mol   energy change -142 ± 3 kJ/mol